Loss of hydrogen fluoride: 15 computed examples (electronic energies, gas phase; products apart; closed-shell steps only; ±0.6 kcal/mol)

(barrier, reaction energy; kcal/mol)
FC/C=C(\Cl)C1CC1 | C=CC(Cl)=C1CC1.F | 78.2 | 18.6
C[Si](C)(C)/C(=C/C(F)(F)F)C1CC1 | C[Si](C)(C)C(C=C(F)F)=C1CC1.F | 72.2 | 34.3
FC/C=C/C1CC1 | C=C=CC1CC1.F | 75.5 | 22.5
CCCCCCSF | CCCCCC=S.F | 53.2 | -0.9
CC(=O)C([SiH3])OC(O)=C=CF | C#CC(=O)OC([SiH3])C(C)=O.F | 22.1 | -11.8
C=C=NCC(F)OC | C=C=N/C=C\OC.F | 57.4 | 18.4
C/C(N)=C(\O)C(C)(N)F | CC(=N)/C(O)=C(/C)N.F | 24.3 | 10.8
O=C(O)C/C(=C\CF)C1CC1 | C=C/C(=C/C(=O)O)C1CC1.F | 65.2 | 9.0
CC(F)/C=C1/CC1(C)C | C=C/C=C1/CC1(C)C.F | 62.0 | 12.2
CC[C@@]1(N)C[C@@](O)(F)SCS1 | CCC1(N)CC(=O)SCS1.F | 39.2 | 3.6
C=CC/C(=C/C(F)(F)F)C1CC1 | C=CCC(C=C(F)F)=C1CC1.F | 71.3 | 34.0
C=CC(C)(C)CC(=C)F | C=C=CC(C)(C)C=C.F | 73.4 | 25.8
O=C(O)NC(F)S | F.O=C(O)NC=S | 37.4 | 2.6
CC(C)(C)/C(=C\CF)C1CC1 | C=C=C(C1CC1)C(C)(C)C.F | 69.8 | 16.5
FC/C=C(/c1cccs1)C1CC1 | C=CC(=C1CC1)c1cccs1.F | 57.9 | 18.4